Computed reactions, easiest found (gas phase, no zero-point energy; products apart)

# N/C([O-])=C/Cc1ccc(N)cc1
- [NH-]/C(O)=C/Cc1ccc(N)cc1: Ea = 38.1 ± 0.8 kcal/mol, ΔE = +15.3 ± 0.8 kcal/mol

# COC(N)(OC)N(C)C
- CO.COC(=N)N(C)C: Ea = 43.6 ± 0.7 kcal/mol, ΔE = +6.0 ± 0.6 kcal/mol
- CNC.COC(=N)OC: Ea = 49.0 ± 0.7 kcal/mol, ΔE = +9.6 ± 0.6 kcal/mol
- CN(C)C.COC(N)=O: Ea = 61.8 ± 0.6 kcal/mol, ΔE = -17.1 ± 0.6 kcal/mol
- CN.COC(=O)N(C)C: Ea = 68.8 ± 0.6 kcal/mol, ΔE = -15.2 ± 0.7 kcal/mol
- CN(C)C(N)=O.COC: Ea = 74.2 ± 0.6 kcal/mol, ΔE = -10.8 ± 0.6 kcal/mol
- CCOC(N)(O)N(C)C: Ea = 110.8 ± 2.1 kcal/mol, ΔE = -14.5 ± 0.6 kcal/mol